Lowest calculated barriers found (gas phase, no zero-point energy; reactants and products apart; closed-shell steps only)

Reactant: NCC(N)=C=S.O=C(Cl)P1CO1
Product: NCC(N)(Cl)C(=S)C(=O)P1CO1
Barrier: 8.8 ± 0.9 kcal/mol
Reaction energy: -26.7 ± 0.8 kcal/mol

Reactant: NCC(N)=C=S.O=C(Cl)P1CO1
Product: NCC(=C=S)NC(O)(Cl)P1CO1
Barrier: 33.7 ± 0.8 kcal/mol
Reaction energy: -8.9 ± 0.8 kcal/mol

* * *

Reactant: CC[C@H]1OC[SiH2][C@H]1C
Product: C/C=C\C(C)[SiH2]CO
Barrier: 68.6 ± 0.6 kcal/mol
Reaction energy: 10.4 ± 0.6 kcal/mol

Reactant: CC[C@H]1OC[SiH2][C@H]1C
Product: CC/C=C(/C)[SiH2]CO
Barrier: 75.8 ± 0.6 kcal/mol
Reaction energy: 8.8 ± 0.6 kcal/mol

Reactant: CC[C@H]1OC[SiH2][C@H]1C
Product: CCC(OC)C(C)=[SiH2]
Barrier: 98.9 ± 0.6 kcal/mol
Reaction energy: 38.8 ± 0.6 kcal/mol

Reactant: CC[C@H]1OC[SiH2][C@H]1C
Product: C/C=C/OC[SiH2]CC
Barrier: 100.6 ± 2.1 kcal/mol
Reaction energy: 13.2 ± 0.6 kcal/mol

* * *

Reactant: COC1=C=NNC1
Product: COC1(C#N)CN1
Barrier: 23.9 ± 2.1 kcal/mol
Reaction energy: -55.9 ± 0.5 kcal/mol

* * *

Reactant: C#CN(OC(C)C)C(O)S
Product: C=C=NC(O)S.CC(C)=O
Barrier: 26.5 ± 0.7 kcal/mol
Reaction energy: -45.8 ± 0.7 kcal/mol

Reactant: C#CN(OC(C)C)C(O)S
Product: C=C=NOC(C)C.OC=S
Barrier: 30.5 ± 0.7 kcal/mol
Reaction energy: -7.7 ± 0.7 kcal/mol

Reactant: C#CN(OC(C)C)C(O)S
Product: C=C=NOC(C)C.O=CS
Barrier: 31.2 ± 0.7 kcal/mol
Reaction energy: -8.6 ± 0.7 kcal/mol

Reactant: C#CN(OC(C)C)C(O)S
Product: C#CN(C=O)OC(C)C.S
Barrier: 34.6 ± 0.7 kcal/mol
Reaction energy: 2.5 ± 0.7 kcal/mol

Reactant: C#CN(OC(C)C)C(O)S
Product: C#CN(C=S)OC(C)C.O
Barrier: 38.8 ± 0.7 kcal/mol
Reaction energy: 5.6 ± 0.7 kcal/mol

Reactant: C#CN(OC(C)C)C(O)S
Product: C#CNOC(C)C.O=CS
Barrier: 47.9 ± 0.7 kcal/mol
Reaction energy: 9.4 ± 0.7 kcal/mol